Loss of hydrogen cyanide: 12 computed examples (gas phase, electronic energies; products apart; closed-shell steps only)

(barrier, reaction energy; kcal/mol)
CN(C=N)C(=O)Cl>>C#N.C/N=C(/O)Cl  37.9 ± 0.6  25.0 ± 0.5
CO[C@@H](C(C)C)[C@@H](C)C=N>>C#N.CCC(OC)C(C)C  100.2 ± 0.7  7.8 ± 0.7
C=NC(S)/C(C#N)=C(/C)F>>C#N.CC(F)/C(C#N)=C/S  46.6 ± 0.7  -0.1 ± 0.7
C=NCC(=O)C(C)(C)S>>C#N.C=C(O)C(C)(C)S  53.8 ± 0.7  10.3 ± 0.6
C=N[C@@H](O)[C@@H](C)[C@@H](C)CN>>C#N.C[C@H](CO)[C@@H](C)CN  81.0 ± 2.1  6.6 ± 0.7
C=NC1C(C)=C1Cl>>C#N.CC1=CC1Cl  47.4 ± 0.5  0.0 ± 0.5
CC1(C=N)CSCO1>>C#N.CC1CSCO1  100.4 ± 0.7  9.3 ± 0.6
C=C(N)C(C)(C=N)OCC>>C#N.CCO/C(C)=C(/C)N  36.2 ± 0.7  7.9 ± 0.7
C#C[C@@]1(N=C)O[C@@H]1C>>C#N.C=C=C1OC1C  48.4 ± 0.6  12.8 ± 0.6
C#C/C(=C/N(C)N=C)CS>>C#CC(/C=N/C)CS.C#N  37.1 ± 0.7  -10.9 ± 0.7
C#CN(CO)N=C>>C#N.C=C=NCO  31.6 ± 0.5  -24.9 ± 0.5
C[C@@H](N)[C@@H](O)CC=N>>C#N.C[C@H](O)[C@@H](C)N  105.3 ± 0.6  8.2 ± 0.6